Computed reactions, easiest found (gas phase, no zero-point energy; reactants and products apart; closed-shell steps only)

Reactions of C#CC(C)(CCC)OCC
* C=C=C(C)CCC.CC=O, barrier 201 ± 2 kJ/mol; energy change 12 ± 2 kJ/mol
* C=C=C(C)OCC.C=CC, barrier 237 ± 2 kJ/mol; energy change 87 ± 2 kJ/mol
* C#C/C(C)=C/CC.CCO, barrier 290 ± 2 kJ/mol; energy change 60 ± 2 kJ/mol
* C#C.C=C(CCC)OCC, barrier 333 ± 2 kJ/mol; energy change 92 ± 2 kJ/mol

Reactions of CC1C=C(N=O)C1=S
* C/C=C/C(=C=S)N=O, barrier 101 ± 9 kJ/mol; energy change -38 ± 9 kJ/mol
* O=[N+]=C1CCC=C1[S-], barrier 251 ± 9 kJ/mol; energy change -40 ± 9 kJ/mol
* CC1=CC(=[N+]=O)C1[S-], barrier 265 ± 9 kJ/mol; energy change 103 ± 9 kJ/mol
* CC1=C/C(=N\O)C1=S, barrier 303 ± 9 kJ/mol; energy change -92 ± 9 kJ/mol
* CC1=CC(N=O)=C1S, barrier 304 ± 9 kJ/mol; energy change 90 ± 9 kJ/mol

Reactions of C=C[C@@]1(SC)CCCO[C@H]1N
* C=CC(C=N)(CCCO)SC, barrier 260 ± 3 kJ/mol; energy change 67 ± 3 kJ/mol
* C=CC(CCCOC=N)SC, barrier 376 ± 4 kJ/mol; energy change 32 ± 3 kJ/mol

Reactions of O=C1CC2=C1OO2.SC1=CC1
* [O-]C1=C2OO[C@@]2([C@@H]2CC2=[SH+])C1, barrier 8 ± 3 kJ/mol; energy change -103 ± 9 kJ/mol